Computed reactions, easiest found (gas phase, electronic energies; products apart; closed-shell steps only)

product, barrier, reaction energy (kJ/mol)

COC(Cl)Cl
CCl.O=CCl	285 ± 2	-12 ± 2
CC(=O)C(Cl)Cl
C[C@@]1(Cl)O[C@H]1Cl	244 ± 2	+77 ± 2
CC(O)=C(Cl)Cl	283 ± 2	+30 ± 2
C=C(O)C(Cl)Cl	303 ± 2	+45 ± 2
CC(Cl)C(=O)Cl	307 ± 2	-34 ± 2
C=C=O.ClCCl	380 ± 2	+111 ± 2
C.O=C=C(Cl)Cl	383 ± 2	+159 ± 2
ClC(Cl)Cc1ccccc1
Cl.Cl/C=C\c1ccccc1	245 ± 3	+67 ± 3
ClC1(Cl)CC12C=CCC=C2	377 ± 3	+182 ± 3
ClC(Cl)CC1=C=CC=CC1	462 ± 3	+316 ± 3
OCCC(Cl)Cl
Cl.OC/C=C/Cl	250 ± 2	+77 ± 2
C=CC(Cl)Cl.O	284 ± 2	+61 ± 2
C=CCl.OCCl	310 ± 2	+97 ± 2
OCC(Cl)CCl	337 ± 2	-14 ± 2
O=CCC(Cl)Cl.[H][H]	398 ± 2	+113 ± 2
C=O.CC(Cl)Cl	407 ± 2	+79 ± 2
SC(Cl)Cl
Cl.S=CCl	173 ± 1	+39 ± 1
S=C(Cl)Cl.[H][H]	376 ± 1	+121 ± 1
CC#CC(Cl)Cl
CC(Cl)=C=CCl	221 ± 2	-11 ± 2
C=C=C=CCl.Cl	241 ± 2	+96 ± 2
C=C=C=C(Cl)Cl.[H][H]	366 ± 2	+187 ± 2
O=[N+]([O-])C(Cl)Cl
[O-][N+](O)=C(Cl)Cl	255 ± 2	+55 ± 2
O=NOC(Cl)Cl	262 ± 2	-27 ± 2
O=CCl.O=NCl	347 ± 2	-47 ± 2
CC(C)(C)C(Cl)Cl
CC(Cl)C(C)(C)Cl	296 ± 2	-22 ± 2
C=C(C)C.ClCCl	429 ± 2	+113 ± 2